Calculated reaction energies (electronic energies, gas phase; products apart; from a machine-learned potential)

C=NC(O)CC(=O)C=O
→ C=N[C@H]1CC(=O)[C@H](O)O1: energy change -19 ± 3 kJ/mol
→ C=N[C@H]1CC(=O)[C@@H](O)O1: energy change -26 ± 3 kJ/mol
→ C=N.O=CCC(=O)C=O: energy change 77 ± 3 kJ/mol
→ O=CC1=CC(O)NCO1: energy change -26 ± 3 kJ/mol
→ C=N[C@H]1C[C@](O)(C=O)O1: energy change 37 ± 3 kJ/mol
→ O=C=C1CC(O)NCO1: energy change 32 ± 3 kJ/mol
→ O=CC1(O)CN=C(O)C1: energy change -99 ± 3 kJ/mol
→ O=C1CC(O)=NCC1O: energy change -124 ± 3 kJ/mol
→ C=NC(O)/C=C(/O)C=O: energy change 27 ± 3 kJ/mol
→ C=NC=O.CC(=O)C=O: energy change 52 ± 3 kJ/mol

ClC1CC=CC1
→ C1=CCC=C1.Cl: energy change 60 ± 2 kJ/mol
→ ClC1C=CCC1: energy change -3 ± 2 kJ/mol
→ ClC1C=CC=C1.[H][H]: energy change 147 ± 2 kJ/mol
→ C=C[C@H]1C[C@@H]1Cl: energy change 109 ± 2 kJ/mol
→ ClCC1C=CC1: energy change 106 ± 2 kJ/mol

C#C[C@]1(O)O[C@H]1C
→ C#CC(=O)C(C)O: energy change -83 ± 1 kJ/mol
→ C#CC(O)C(C)=O: energy change -85 ± 1 kJ/mol

CC#CC(S)SC
→ CC#CC=S.CS: energy change 80 ± 2 kJ/mol
→ C=S.CC=C=CS: energy change 112 ± 2 kJ/mol
→ CSC=C=C(C)S: energy change -18 ± 2 kJ/mol
→ C=C=C=CS.CS: energy change 127 ± 2 kJ/mol